Reactions found by calculation (electronic energies, gas phase; reactants and products apart)

OC#C/[N:4]=C/[O:3][CH2:2][CH3:1] → OC#C[NH:4]C=[O:3].[CH2:1]=[CH2:2] (loss of ethylene): broken C1-H5, C2-O3; formed N4-H5; Ea = 50 ± 1 kcal/mol; ΔE = 13 ± 1 kcal/mol

CCO/C=N/C#[C:1][OH:2] → CCOC=[N+]=C=[CH:1][O-:2] ([1,2] hydrogen shift): broken O2-H3; formed C1-H3; Ea = 58 ± 1 kcal/mol; ΔE = 4 ± 1 kcal/mol

* * *

S=C(CN[SH:3])[CH:2]=[S:1] → S=C1CN[S:3][CH:2]1[SH:1] (rearrangement): broken S3-H4; formed S1-H4, C2-S3; Ea = 27 ± 1 kcal/mol; ΔE = -10 ± 1 kcal/mol

C(C(CN[SH:3])=[S:2])=[S:1] → C1=C([SH:2])CN[S:3][S:1]1 (rearrangement): broken S3-H4; formed S1-S3, S2-H4; Ea = 32 ± 1 kcal/mol; ΔE = -22 ± 1 kcal/mol

C(C(CN[SH:3])=[S:2])=[S:1] → C(=C1/CN[S:3][S:2]1)/[SH:1] (rearrangement): broken S3-H4; formed S1-H4, S2-S3; Ea = 34 ± 1 kcal/mol; ΔE = -19 ± 1 kcal/mol

S=C[C:1](CN[SH:3])=[S:2] → S=C[CH:1]1CN[S:3][S:2]1 (rearrangement): broken S3-H4; formed C1-H4, S2-S3; Ea = 40 ± 1 kcal/mol; ΔE = -19 ± 1 kcal/mol

S=C(C=[S:1])[CH2:2]NS → [S-]C(=C/[SH:1])/[CH:2]=[NH+]\S ([1,4] hydrogen shift): broken C2-H3; formed S1-H3; Ea = 42 ± 2 kcal/mol; ΔE = 17 ± 1 kcal/mol

* * *

Br/C=C\C1[CH:3]=[CH:4]1.O=C1C[CH:2]1C=[CH2:1] → O=C1C/[C:2]1=C/[CH2:1][C@H:4]1[C@H](/C=C\Br)[CH2:3]1 (addition): broken C2-H5; formed C1-C4, H5-C3; Ea = 24 ± 1 kcal/mol; ΔE = -45 ± 1 kcal/mol